Computed reactant, transition state and product (gas phase, electronic energies; from a machine-learned potential, ±0.7 kcal/mol)

C[C@@H]1[C@H](CO)[C@]1(C)C#CF → C=CC(CO)C(C)=C=CF

Reactant (Å):
C 1.623 1.013 0.522
C 0.518 0.088 0.958
C 0.033 -1.048 0.093
C 0.642 -1.317 -1.252
O 1.873 -2.020 -1.146
C -0.861 0.154 0.334
C -2.063 -0.032 1.230
C -1.065 1.092 -0.750
C -1.274 1.894 -1.616
F -1.482 2.746 -2.554
H 1.515 1.989 0.994
H 2.597 0.615 0.808
H 1.621 1.173 -0.555
H 0.498 -0.110 2.022
H -0.272 -1.942 0.622
H -0.014 -1.959 -1.835
H 0.769 -0.389 -1.812
H 2.466 -1.487 -0.613
H -2.367 0.917 1.671
H -1.826 -0.727 2.035
H -2.905 -0.433 0.667

Transition state (Å), 32.3 kcal/mol above it:
C 1.530 1.010 0.319
C 0.685 -0.011 0.834
C -0.034 -1.036 0.016
C 0.464 -1.281 -1.385
O 1.660 -2.043 -1.375
C -1.068 0.018 0.277
C -2.043 -0.210 1.402
C -1.213 1.091 -0.580
C -0.495 2.089 -0.909
F -0.400 2.975 -1.874
H 0.664 1.907 -0.162
H 2.112 1.547 1.058
H 2.074 0.813 -0.599
H 0.576 -0.080 1.906
H -0.232 -1.965 0.542
H -0.267 -1.870 -1.935
H 0.598 -0.338 -1.916
H 2.303 -1.571 -0.841
H -2.368 0.734 1.834
H -1.598 -0.825 2.184
H -2.923 -0.736 1.030

Product (Å), at -16.7 kcal/mol:
C 2.361 0.253 0.596
C 1.242 -0.317 1.045
C 0.097 -0.802 0.192
C 0.486 -1.039 -1.263
O 1.455 -2.060 -1.400
C -1.070 0.172 0.288
C -2.259 -0.264 1.097
C -1.023 1.331 -0.324
C -0.923 2.500 -0.890
F -1.324 2.716 -2.164
H -0.531 3.390 -0.423
H 3.122 0.589 1.283
H 2.546 0.411 -0.459
H 1.111 -0.433 2.116
H -0.242 -1.758 0.598
H -0.389 -1.375 -1.816
H 0.818 -0.101 -1.717
H 2.206 -1.826 -0.849
H -3.016 0.512 1.145
H -1.946 -0.520 2.111
H -2.696 -1.161 0.657

Bond lengths, start to saddle to product (Å; atoms in order): C1–H11 1.09, 1.34, 4.39; C2–C6 1.52, 1.84, 2.48; C9–H11 3.82, 1.39, 1.08